Calculated relative energies of isomers, kcal/mol (gas phase, no zero-point energy; best shapes found; from a machine-learned potential, ±0.6 kcal/mol)

isomer,energy
C/C=C(\CO)C(Cl)Br,0.0
CC/C(CO)=C(\Cl)Br,0.5
CC[C@]1([C@H](Cl)Br)CO1,8.2